Calculated start, saddle point and product (gas phase, electronic energies; ±1.9 kJ/mol)

C/C=C/OC[SiH3] → CC1COC[SiH2]1

16
reactant, positions in Å
C 0.958 2.026 1.884
C 0.593 1.599 0.500
C 0.681 0.337 0.088
O 0.435 -0.026 -1.205
C 0.058 -1.396 -1.370
Si -1.784 -1.664 -1.048
H 1.261 1.173 2.491
H 0.118 2.511 2.383
H 1.782 2.740 1.873
H 0.259 2.348 -0.208
H 0.999 -0.467 0.746
H 0.301 -1.655 -2.401
H 0.672 -2.037 -0.729
H -2.118 -1.257 0.329
H -2.095 -3.098 -1.222
H -2.573 -0.868 -2.005

16
transition state, 404 kJ/mol above the reactant
C -0.022 1.438 1.845
C 0.086 0.906 0.450
C 1.277 0.210 0.017
O 1.269 -0.228 -1.272
C 0.230 -1.268 -1.505
Si -1.494 -0.843 -0.767
H 0.537 0.822 2.548
H -1.058 1.483 2.169
H 0.395 2.445 1.867
H -0.472 1.416 -0.323
H 2.119 -0.003 0.661
H 0.200 -1.360 -2.586
H 0.606 -2.208 -1.092
H 0.236 -0.370 0.562
H -2.170 -2.166 -0.690
H -2.192 -0.003 -1.780

16
product, -87 kJ/mol relative to the reactant
C -0.457 0.958 1.736
C -0.119 0.778 0.260
C 1.262 0.143 0.044
O 1.383 -0.327 -1.288
C 0.297 -1.219 -1.578
Si -1.195 -0.399 -0.742
H -0.518 -0.005 2.246
H -1.413 1.462 1.867
H 0.302 1.556 2.244
H -0.119 1.748 -0.243
H 2.075 0.852 0.197
H 0.238 -1.316 -2.659
H 0.504 -2.209 -1.159
H 1.394 -0.690 0.749
H -1.965 -1.333 0.109
H -2.121 0.266 -1.680

Changing bonds at start, saddle and product (Å; atoms numbered as listed): Si6–H14 1.47, 2.23, 3.00; C2–Si6 4.32, 2.65, 1.88; C3–H14 3.23, 1.31, 1.10


CO[SiH2]/C(C)=N\O → CC#N.CO[SiH2]O

16
reactant, positions in Å
C -0.218 1.863 2.133
O -0.138 0.693 1.339
Si 0.116 0.784 -0.279
C 0.160 -1.018 -0.809
C 0.010 -2.154 0.155
N 0.335 -1.327 -2.040
O 0.462 -0.144 -2.806
H 0.736 2.393 2.146
H -0.469 1.567 3.148
H -0.992 2.540 1.764
H 1.396 1.463 -0.557
H -0.986 1.522 -0.926
H -0.948 -2.093 0.670
H 0.083 -3.104 -0.370
H 0.783 -2.103 0.922
H 0.589 -0.474 -3.698

16
transition state, 100 kJ/mol above the reactant
C -0.957 1.890 1.530
O -0.508 0.693 0.917
Si 0.342 0.713 -0.503
C 0.379 -1.293 -0.562
C 0.653 -2.365 0.437
N 0.206 -1.517 -1.772
O -0.177 0.134 -2.166
H -0.118 2.495 1.878
H -1.567 1.615 2.387
H -1.554 2.488 0.842
H 1.823 0.776 -0.402
H 0.013 2.107 -0.952
H -0.170 -2.375 1.148
H 0.762 -3.347 -0.018
H 1.556 -2.109 0.988
H 0.236 0.501 -2.960

16
product, -252 kJ/mol relative to the reactant
C -0.955 1.344 1.000
O 0.187 0.725 0.431
Si 0.893 1.325 -0.911
C 0.278 -2.432 -0.412
C 0.292 -2.368 1.044
N 0.274 -2.479 -1.566
O -0.201 1.465 -2.115
H -0.782 2.408 1.176
H -1.163 0.864 1.954
H -1.818 1.229 0.346
H 1.942 0.362 -1.250
H 1.439 2.672 -0.633
H -0.707 -2.142 1.409
H 0.615 -3.321 1.454
H 0.963 -1.577 1.364
H -0.335 2.329 -2.500

Changing bonds at start, saddle and product (Å; atoms numbered as listed): Si3–C4 1.88, 2.01, 3.84; N6–O7 1.41, 1.74, 4.01; Si3–O7 2.71, 1.84, 1.63